Loss of hydrogen bromide, calculated (gas phase, electronic energies; closed-shell steps only; machine-learned potential)

barrier in kJ/mol
- NB1CCC(Br)C1 → Br.NB1C=CCC1: 191 ± 2
- CC(Br)SC=N → Br.C=CSC=N: 197 ± 2
- NB1CCC(Br)C1 → Br.NB1CC=CC1: 204 ± 2
- CP1C[C@](Br)(CS)[C@H](Cl)CO1 → Br.CP1C=C(CS)C(Cl)CO1: 239 ± 3
- C=C=C(Br)C(C)S → Br.C=C=C=C(C)S: 250 ± 9
- CN1C[C@](F)(Br)[C@H]1O → Br.CN1C=C(F)C1O: 275 ± 3